Computed activation energies (gas phase, electronic energies; closed-shell steps only; machine-learned potential)

From C=C(CC=O)C(Br)OCC
- C/C(=C/Br)CC=O.CC=O: activation energy 55.7 ± 0.7 kcal/mol
- CCO[C@H](Br)[C@H]1C=COC1: activation energy 68.0 ± 0.7 kcal/mol
- CCOC1C/C(=C/Br)CO1: activation energy 69.5 ± 0.7 kcal/mol
- C=C.C=C(CC=O)C(O)Br: activation energy 70.3 ± 0.7 kcal/mol
- CCOC(Br)C1=CCOC1: activation energy 74.0 ± 2.1 kcal/mol
- C#CC(Br)OCC.C=CO: activation energy 75.0 ± 0.7 kcal/mol